Isomers by computed energy, kJ/mol (electronic energies, gas phase; best shapes found; machine-learned potential)

| isomer | energy |
|---|---|
| CC=C=C(C)C=O | 0 |
| CC(C=O)=C1CC1 | 25 ± 1 |
| C/C(=C/O)C1=CC1 | 112 ± 1 |

| isomer | energy |
|---|---|
| C=C(S)C(C)=S | 0 |
| CC1(S)C=C1S | 142 ± 2 |
| C/C(S)=C/[C]S | 161 ± 2 |

| isomer | energy |
|---|---|
| O=C(S)C(=O)C=S | 0 |
| O=C1OC(S)C1=S | 11 ± 2 |
| O=C=C(S)OC=S | 82 ± 2 |
| O=C1S[C@]12O[C@H]2S | 131 ± 2 |
| S=C1O[C@@]12O[C@H]2S | 201 ± 2 |

| isomer | energy |
|---|---|
| CC(=O)C1=NCCC1(C)O | 0 |
| CCN=C(C(C)=O)C(C)=O | 54 ± 3 |
| CC(=O)[C@]12NCC[C@@]1(C)O2 | 75 ± 3 |
| C=C([O-])C1=[NH+]CCC1(C)O | 123 ± 3 |

| isomer | energy |
|---|---|
| C[C@@H](Br)[C@H](O)OC(F)=S | 0 |
| C[C@@H]1O[C@@](F)(S)O[C@@H]1Br | 14 ± 3 |
| C[C@H](O)[C@@H](Br)OC(F)=S | 41 ± 3 |

| isomer | energy |
|---|---|
| Cc1n[nH]c([BH2-]C=O)[nH+]1 | 0 |
| CC1=NNC2=[O+]C[BH-]2N1 | 103 ± 3 |
| CC1=NNC2(BCO2)N1 | 216 ± 3 |

| isomer | energy |
|---|---|
| COC(C)CPS | 0 |
| COC(C)PCS | 68 ± 2 |
| COC(C)[PH2]1CS1 | 163 ± 2 |

| isomer | energy |
|---|---|
| CC1=C(Br)CC(C)(Br)S1 | 0 |
| CC(=S)/C(Br)=C\C(C)Br | 80 ± 3 |
| C=C(Br)CC(Br)C(C)=S | 83 ± 3 |
| C=C(Br)C/C(Br)=C(/C)S | 93 ± 3 |

| isomer | energy |
|---|---|
| O=C(Br)C1CS1 | 0 |
| C=COC(=S)Br | 80 ± 2 |
| Br[C@]12O[C@H]1CS2 | 154 ± 2 |
| [S-]CC1[O+]=C1Br | 371 ± 9 |

| isomer | energy |
|---|---|
| CCCC1=CCC(C)C1 | 0 |
| C=C(C)CC1CCCC1 | 15 ± 2 |
| C=C(C)CC(=C)CCC | 68 ± 2 |
| C=CCC(C)CC(=C)C | 77 ± 2 |
| C=C(CCC)[C@H]1C[C@H]1C | 102 ± 2 |